Isomers by computed energy, kcal/mol (gas phase, electronic energies; best shapes found; ±0.5 kcal/mol)

| isomer | energy |
|---|---|
| O=C(O)C(P)S | 0 |
| O=CC(O)(P)S | 21 |
| OC(O)C(P)=S | 22 |
| OC(O)C(=P)S | 22 |

---

| isomer | energy |
|---|---|
| CC[C@@H](C)[C@@H](C)C(C)=O | 0 |
| CC[C@@]1(C)O[C@H](C)[C@H]1C | 16 |
| C/C=C(\C)OC(C)CC | 17 |